[1,3] hydrogen shift, calculated reaction energy (gas phase, no zero-point energy; closed-shell steps only)

reaction energy in kcal/mol
CC(=O)COC(F)=S → C=C(O)COC(F)=S: 10.9 ± 0.6
CC(N)CONC=S → CC(N)CO/N=C/S: 0.0 ± 0.6
COC(=O)C(N)BO → CO/C(O)=C(\N)BO: 16.4 ± 0.6
O=C(Cl)CCF → O/C(Cl)=C/CF: 18.9 ± 0.4
B[C@@H]1C(=O)C[C@H](C)[C@H]1C → BC1=C(O)C[C@H](C)[C@H]1C: -2.0 ± 0.6
NOC(C=O)/N=C/C=C(\N)O → NOC(C=O)/N=C/CC(N)=O: -10.1 ± 0.8
O=C(Cl)CCc1ccccc1 → O/C(Cl)=C/Cc1ccccc1: 19.9 ± 0.8
CCC(=O)Cl → C/C=C(/O)Cl: 19.8 ± 0.3
CC1=NC(C)COC1=S → C=C1NC(C)COC1=S: 9.2 ± 0.6
CC(=O)N(O)CCCl → C=C(O)N(O)CCCl: 24.6 ± 0.6
COSCC=S(C)(=O)[O-] → COSCC#S(C)([O-])O: 58.0 ± 0.7
O=C(Cl)Cc1cccs1 → O/C(Cl)=C/c1cccs1: 15.9 ± 0.6
C=C=CC1(S)SCCON1C → C=C=CC1([S-])SCCO[NH+]1C: 20.6 ± 0.8
CC(=N)OC#CN1CN1 → C=C(N)OC#CN1CN1: 13.5 ± 0.6
CSC(C)=C=C1CCC1C → CS/C(C)=C/C1=CCC1C: -11.1 ± 0.7